Easiest reactions found, calculated (electronic energies, gas phase; products apart)

reaction, barrier, reaction energy (kJ/mol)
C#C[C@@](C)(F)[C@H](S)CC>>C=C=C(C)F.CCC=S  192 ± 3  +98 ± 3
C#C[C@@](C)(F)[C@H](S)CC>>C#CC(=C)C(S)CC.F  236 ± 3  +45 ± 3
C#C[C@@](C)(F)[C@H](S)CC>>C#C/C(C)=C(/S)CC.F  247 ± 3  +25 ± 3
C#C[C@@](C)(F)[C@H](S)CC>>CCC(S)C(C)=C=CF  256 ± 3  +5 ± 3
C#C[C@@](C)(F)[C@H](S)CC>>C=C1S[C@H](CC)[C@]1(C)F  269 ± 9  -98 ± 3